Lowest calculated barriers found (electronic energies, gas phase; products apart; closed-shell steps only; from a machine-learned potential)

**C#C[C@@H]1[C@@H]2O[C@H]12**
  C#C/C=C/C=O   barrier 18.7 ± 0.3 kcal/mol, ΔE -61.9 ± 0.2 kcal/mol
**C#C[C@H](N)[C@](C)(F)CC**
  C#CC(N)C(=C)CC.F   barrier 56.6 ± 0.6 kcal/mol, ΔE 18.6 ± 0.6 kcal/mol  (loss of hydrogen fluoride)
  C#C/C(N)=C(\C)CC.F   barrier 57.0 ± 0.6 kcal/mol, ΔE 9.5 ± 0.6 kcal/mol  (loss of hydrogen fluoride)
  C#CC(N)/C(C)=C/C.F   barrier 61.7 ± 0.6 kcal/mol, ΔE 16.9 ± 0.6 kcal/mol  (loss of hydrogen fluoride)
  C/C=C(/C)F.C=C=CN   barrier 65.0 ± 0.6 kcal/mol, ΔE 22.4 ± 0.7 kcal/mol
  C=C1N[C@@H]1[C@](C)(F)CC   barrier 90.3 ± 0.6 kcal/mol, ΔE 4.9 ± 0.6 kcal/mol